[1,4] shift of a group, calculated reaction energy (gas phase, no zero-point energy; closed-shell steps only)

(reaction energy; kcal/mol)
CN(C)OC(F)=C=C=S | C[N-]O/C(F)=C(\C)C#[S+] | 23.5 ± 0.7
COC(=S)C(C)N=C1CC1 | CO[C@@]1([S-])CCC#[N+][C@@H]1C | 30.3 ± 2.1
N=C/C(=C\Br)OCF | [O-]C(/C=[NH+]\CF)=C/Br | 16.1 ± 0.6
CCB(C)CNC | C=[B-](C)C[NH+](C)C | 35.3 ± 0.5
[O-]c1coc(CO)[s+]1 | C=C1OC(O)C(=O)S1 | -24.1 ± 0.6
NNC1=NOO1 | N[NH+]1N=C1O[O-] | 51.0 ± 0.4
[O-]C(O)/C=C\c1ccncc1 | O=C/C=C\C1(O)C=C[N-]C=C1 | 15.3 ± 0.8